Calculated relative energies of isomers, kcal/mol (gas phase, electronic energies; best shapes found; from a machine-learned potential)

CCNC(=O)C(N)=O < CC/N=C(\O)C(N)=O < CC/N=C(\O)C(=N)O < CCN1C(=O)C1(N)O
0.0, 12.6 ± 0.6, 34.1 ± 0.6, 60.0 ± 0.6

B1NB[C@@H]2NC[C@@H]2S1 < SBNBC1=CCN1 < [CH2-]/[NH+]=C/C1BNBS1 < BNBSC1C=NC1 < B1N[BH2-][S+]=C2CNC12
0.0, 16.6 ± 0.6, 20.1 ± 0.6, 25.1 ± 0.6, 39.1 ± 0.6

C=C(CC)C1(C)CS1 < C=C(C)/C(=C\S)CC < CC[C@@]12C[C@]1(C)CS2 < CCC1=CC1(C)CS
0.0, 0.8 ± 0.6, 7.6 ± 0.6, 31.8 ± 0.6

CC1=C(C=O)SC=CC1 < CC1=CC[C@@H]2S[C@]12C=O < C1=CSC2=COCC2C1 < C=C1CC=CS/C1=C/O < C[C@@]12C[C@@H]1CSC2=C=O
0.0, 2.5 ± 0.6, 4.4 ± 0.6, 10.1 ± 0.7, 13.9 ± 0.6

C=C(F)CS/N=C(S)/C=N/S < C=C(F)CS/N=C/C=[N+](\[S-])S < C=C(F)C/C(=C\N(S)S)N=S < C=C(F)CSN=C=CN(S)S
0.0, 26.4 ± 0.8, 38.0 ± 2.1, 41.3 ± 0.8

C=C1CC=C1OP(C)C < C=C=C(C=C)OP(C)C < C=P1(C)CC2CC=C2O1 < C=C1[C@@H]2C[C@]12OP(C)C < CC1=CC=C1OP(C)C < CP(C)OC1=C2CC2C1
0.0, 7.5 ± 0.6, 13.4 ± 0.6, 30.6 ± 0.6, 33.3 ± 0.6, 45.9 ± 0.7

C[C@@]1(S)CCS[C@@H]1S < CC(=S)CCCSS < CC(=S)CCSCS < C/C(S)=C/CSCS < C=C(S)CCSCS
0.0, 8.6 ± 0.6, 15.5 ± 0.6, 15.6 ± 0.6, 21.0 ± 0.6

N#C/C=C/Cl < C#CC(=N)Cl < N=C=C=CCl
0.0, 30.1 ± 0.3, 37.6 ± 0.3

CC1(C(=O)C#CCl)CCN1O < C/C(CCN=O)=C(/O)C#CCl < C[C@@]12CCN1O[C@]2(O)C#CCl
0.0, 6.0 ± 0.8, 14.8 ± 0.8

CC(=O)NCCCN < C[C@@]1(O)NCC[C@H]1N < CC(=O)C(N)CCN
0.0, 9.1 ± 0.6, 11.6 ± 0.6